[R]CC(=O)OC(C)=O with hydrogen fluoride: computed barriers against R (gas phase, no zero-point energy; reactants and products apart; lowest routes found; ±0.8 kcal/mol)

R = hydroxy: CC(=O)OC(=O)CO.F → CC(=O)F.O=C(O)CO

| R | barrier (kcal/mol) | reaction energy (kcal/mol) |
|---|---|---|
| methylsulfinyl | 21 | -8 |
| trimethylsilyl | 35 | -6 |
| 2-oxopropyl | 33 | -6 |
| hydroxy | 14 | -7 |
| trifluoromethoxy | 31 | -5 |
| ethynyl | 15 | -5 |